Addition, calculated barrier and reaction energy (gas phase, electronic energies; relative to separate molecules; closed-shell steps only; from a machine-learned potential)

barrier, reaction energy in kJ/mol
C=COC.O=C=CCc1ccco1 | CO[C@@H](C)[C@@H]1C=CO/C1=C\C=C=O | 165 ± 2 | -48 ± 2
CC(=C=O)c1ccncc1.F | C/C(C(=O)F)=C1\C=CN=CC1 | 163 ± 3 | -9 ± 3
N=Cc1ccco1.[CH2-][S+](C)C | CS(C)(C)#[N+][CH-]c1ccco1 | 79 ± 3 | 22 ± 3
C#N.C=C(C)C(C)=C=O | C/C(C=O)=C(\C)CC#N | 155 ± 3 | -110 ± 3
Cl.O=C=CCOc1ccccc1 | O=C(Cl)CCOc1ccccc1 | 97 ± 4 | -121 ± 4
CC(=C=O)S(C)=O.c1c[nH]cn1 | C/C(=C(\[O-])c1ncc[nH]1)[S+](C)O | 204 ± 4 | -92 ± 4
CC#CC(C)=C=O.c1ccoc1 | C=C=C(C(C)=C=O)C1CC=CO1 | 173 ± 2 | -29 ± 2
N#CCC=C=O.Nc1ccccc1 | N=C1C=CC=CC1C(=N)CC=C=O | 157 ± 4 | 73 ± 4
CC=C=O.CN(C)C | CCC(=O)CN(C)C | 239 ± 2 | -122 ± 2
CCCCC=O.C[C@@H]1N[C@]1(F)Br | CCCC[C@H](O)N1[C@@H](C)[C@@]1(F)Br | 154 ± 4 | -56 ± 4
C=CC=C.CC(=C=O)CO | C/C=C/COCC(C)=C=O | 290 ± 2 | -54 ± 2
BO.C=C(C)CC=C=O | BOC(C)(C)CC=C=O | 220 ± 3 | -70 ± 3
CC(=O)O.NCCC=C=O | CC(=O)OC(=O)CCCN | 56 ± 3 | -110 ± 3
CC(=C=O)N(C)C.CS | C/C(=C(/O)CS)N(C)C | 311 ± 3 | -113 ± 3
COCCC=C=O.O=CO | COCCCC(=O)OC=O | 53 ± 2 | -106 ± 2